Calculated reactions, lowest barriers found (electronic energies, gas phase; reactants and products apart; machine-learned potential)

Reactions of COC(=O)OCCCl.FB(F)F

| product | barrier (kJ/mol) | reaction energy (kJ/mol) | kind |
|---|---|---|---|
| COC(=O)F.FB(F)OCCCl | 152 ± 4 | 46 ± 4 |  |
| COB(F)F.O=C(F)OCCCl | 164 ± 4 | 91 ± 4 |  |
| CF.O=C(OCCCl)OB(F)F | 234 ± 4 | 65 ± 4 |  |

Reactions of CC#CN1C[C@H]2C=C[C@H]21

| product | barrier (kJ/mol) | reaction energy (kJ/mol) | kind |
|---|---|---|---|
| CC1=C=NC[C@@H]2C=C[C@H]12 | 117 ± 3 | -67 ± 3 | [3,3] sigmatropic shift |
| CC#CN1C=CC=CC1 | 155 ± 9 | -161 ± 3 | ring opening |
| C=C/C=C\C=N/C#CC | 195 ± 9 | -122 ± 3 |  |
| C1=CC=C1.C=NC#CC | 230 ± 3 | 210 ± 3 | retro-[4+2] cycloaddition |

Reactions of C=CC(=C)C.COC(=O)OC[SiH3]

| product | barrier (kJ/mol) | reaction energy (kJ/mol) | kind |
|---|---|---|---|
| C/C=C(\C)C[SiH2]COC(=O)OC | 212 ± 4 | -128 ± 4 | addition |
| C/C=C(/C)CCOC(=O)OC[SiH3] | 244 ± 9 | -98 ± 4 | addition |

Reactions of C=[N+](C)[O-].COC(=O)OCCCl

| product | barrier (kJ/mol) | reaction energy (kJ/mol) | kind |
|---|---|---|---|
| COC(=O)OCCON(C)CCl | 143 ± 4 | -48 ± 4 |  |
| COC(=O)ON(C)COCCCl | 178 ± 4 | -42 ± 4 |  |
| C=NOC(=O)OC.COCCCl | 393 ± 9 | 23 ± 4 |  |

Reactions of C#CN1C=NN1.C=C=C1NC1=O

| product | barrier (kJ/mol) | reaction energy (kJ/mol) | kind |
|---|---|---|---|
| C=C(C(=C)N1C=NN1)C1=NC1=O | 84 ± 4 | -303 ± 4 | addition |

Reactions of COC(=O)OCCO.Cl

| product | barrier (kJ/mol) | reaction energy (kJ/mol) | kind |
|---|---|---|---|
| COC(O)(Cl)OCCO | 76 ± 3 | 44 ± 3 | addition |
| COC(=O)Cl.OCCO | 158 ± 3 | 54 ± 3 |  |

Reactions of COC(=O)OC.COO

| product | barrier (kJ/mol) | reaction energy (kJ/mol) | kind |
|---|---|---|---|
| COOC(O)(OC)OC | 156 ± 2 | 14 ± 2 | addition |
| CO.COOC(=O)OC | 210 ± 2 | 20 ± 2 |  |

Reactions of C=C/C=C/OC.COC(=O)OCC(=O)O

| product | barrier (kJ/mol) | reaction energy (kJ/mol) | kind |
|---|---|---|---|
| CO/C=C/CCOC(=O)COC(=O)OC | 179 ± 3 | -55 ± 3 | addition |
| C=C/C=C/OC.COC(=O)OC.O=C=O | 292 ± 3 | -27 ± 3 | loss of carbon dioxide |